Easiest reactions found, calculated (gas phase, electronic energies; products apart; closed-shell steps only; from a machine-learned potential, ±0.6 kcal/mol)

product, reaction energy, barrier (kcal/mol)

**CC(C#N)CS**
C=S.CC=C=N	54.2	57.0
CC1[C]NSC1	42.5	61.7
CC1CSC1=N	7.8	65.5
C=C(C)C#N.S	19.1	74.0
C=S.CCC#N	26.8	86.4
CC(=C=N)CS	26.1	91.6
CCC(S)C#N	2.6	101.0

**CNOCC(=C=O)CO**
C=O.CNOCC#CO	56.3	57.9
C=N.O=C=C(CO)CO	-14.0	61.5
C=O.CNOCC=C=O	23.4	66.1

**CC(C[SiH3])/N=N\C=O**
C/C(C[SiH3])=N\N=C/O	-16.9	36.2
C/C(C[SiH3])=N/N=C\O	-18.6	36.3
CC1C[SiH2]OCN=N1	-27.6	49.0
C[C@@H]1C[C@@H](O[SiH3])N=N1	-33.3	55.8
C/C(C[SiH3])=[NH+]\N=C/[O-]	-12.3	56.2

**C=COC(C)(C)CCSC**
C=C(C)CCSC.CC=O	7.8	45.6
CC=O.CSCC=C(C)C	6.4	46.0
C=CO.CSCC=C(C)C	15.6	64.0